Lowest calculated barriers found (electronic energies, gas phase; products apart; closed-shell steps only; from a machine-learned potential, ±0.7 kcal/mol)

reaction, barrier, reaction energy (kcal/mol)
O=Cc1ccc(O)s1>>O=CC1=CCC(=O)S1  67.2  -1.0
O=Cc1ccc(O)s1>>O=C=C/C=C(\S)C=O  70.5  20.3
O=Cc1ccc(O)s1>>O=C=C1CC=C(O)S1  88.1  27.8
C=C=CC[Si](C)(F)C(C)C>>C=CC(=C)[Si](C)(F)C(C)C  46.9  -12.8
C=C=CC[Si](C)(F)C(C)C>>C#CC=C.CC(C)[SiH](C)F  72.6  33.7
C=C=CC[Si](C)(F)C(C)C>>C=C1C[C@H]1[Si@@](C)(F)C(C)C  73.4  4.0
C=C=CC[Si](C)(F)C(C)C>>C=C(C)[C@H]1C[Si@]1(F)C(C)C  92.6  10.6
C=C=CC[Si](C)(F)C(C)C>>C#CC[Si](C)(F)C(C)(C)C  101.1  -1.1